Calculated reactions, lowest barriers found (gas phase, no zero-point energy; products apart; ±3 kJ/mol)

Start: C[C@@]1([C@H](N)CO)N[C@H](N)O1

| product | barrier (kJ/mol) | reaction energy (kJ/mol) | kind |
|---|---|---|---|
| CC(=O)C(N)CO.N=CN | 142 | -18 | retro-[2+2] cycloaddition |
| CC(=N)C(N)CO.NC=O | 147 | -31 | retro-[2+2] cycloaddition |